Calculated start, saddle point and product (gas phase, no zero-point energy; ±0.8 kcal/mol)

N=C1CSC(O)(/C(O)=C/Cl)C1 → N=C(CS)CC(=O)/C(O)=C/Cl

Reactant (Å):
N 1.106 -1.255 2.059
C 0.401 -1.185 1.007
C 0.684 -1.888 -0.308
S -0.322 -1.080 -1.583
C -0.875 0.290 -0.459
O -2.167 0.689 -0.864
C -0.009 1.506 -0.648
O -0.211 2.189 -1.796
C 0.947 1.860 0.215
Cl 1.964 3.213 -0.072
C -0.826 -0.326 0.931
H 1.906 -1.871 1.921
H 0.400 -2.938 -0.243
H 1.743 -1.824 -0.550
H -2.685 -0.106 -1.024
H -1.100 1.972 -2.101
H 1.150 1.316 1.120
H -1.707 -0.966 1.026
H -0.849 0.417 1.725

Transition state (Å), 39.0 kcal/mol above it:
N 1.589 -0.923 1.347
C 0.523 -1.232 0.727
C 0.319 -2.323 -0.284
S -0.047 -1.445 -1.832
C -0.911 0.598 -0.230
O -1.905 0.421 -1.050
C -0.227 1.859 -0.340
O -0.575 2.669 -1.353
C 0.764 2.180 0.524
Cl 1.650 3.616 0.364
C -0.697 -0.348 0.911
H 2.342 -1.568 1.115
H -0.516 -2.962 0.007
H 1.216 -2.929 -0.395
H -1.603 -0.573 -1.441
H -1.275 2.217 -1.844
H 1.073 1.512 1.313
H -1.591 -0.966 0.981
H -0.579 0.212 1.836

Product (Å), at 0.4 kcal/mol:
N 1.551 -0.873 1.272
C 0.476 -1.154 0.651
C 0.326 -2.287 -0.328
S 0.172 -1.737 -2.055
C -1.083 0.733 -0.092
O -2.051 0.618 -0.829
C -0.271 1.960 -0.223
O -0.701 2.822 -1.161
C 0.810 2.194 0.537
Cl 1.737 3.617 0.366
C -0.755 -0.321 0.945
H 2.303 -1.506 1.004
H -0.531 -2.910 -0.073
H 1.218 -2.911 -0.305
H -1.096 -1.316 -1.976
H -1.487 2.408 -1.550
H 1.167 1.480 1.262
H -1.632 -0.965 1.000
H -0.603 0.160 1.910

Changing bonds at start, saddle and product (Å; atoms numbered as listed): S4–C5 1.86, 2.74, 3.40; O6–H15 0.96, 1.11, 2.44; S4–H15 2.62, 1.83, 1.34